Calculated reactions (electronic energies, gas phase; ±0.8 kcal/mol)

CCCO[CH2:1][O:2][N:3](C)C(C)=[NH:4]>>C/C(=[N:3]\C)[NH2:4].CCCO[CH:1]=[O:2]
broken C1-H5, O2-N3; formed N4-H5
Ea = 36.7 kcal/mol

CCCOCO[N:1](C)[C:2](C)=[NH:3]>>CCCOCO[NH:1]C.C[C:2]#[N:3]
broken N1-C2, N3-H4; formed N1-H4
Ea = 60.6 kcal/mol